Lowest calculated barriers found (electronic energies, gas phase; reactants and products apart; from a machine-learned potential, ±0.7 kcal/mol)

Reactions of C#N.COC(=O)/C=C\OC(C)=O

| product | reaction energy (kcal/mol) | barrier (kcal/mol) | kind |
|---|---|---|---|
| CO/C(O)=C/C(C#N)OC(C)=O | -2.3 | 40.8 | addition |
| C=C(OC=N)O/C=C\C(=O)OC | 21.8 | 48.6 | addition |
| COC(=O)C(C=O)/C=N\C(C)=O | -8.2 | 50.2 |  |
| [C-]#[N+]C(CC(=O)OC)OC(C)=O | -7.3 | 53.0 | addition |
| COC(=O)/C=C\OC(=O)CC=N | -6.7 | 85.5 | addition |

* * *

Reactions of C=C=C/C(=C\C)C(C)=S

| product | reaction energy (kcal/mol) | barrier (kcal/mol) | kind |
|---|---|---|---|
| C=C/C=C(\C=C)C(C)=S | -12.7 | 29.8 | [1,5] hydrogen shift |
| C=C1C=C(C(C)=S)C1C | -8.5 | 35.6 | ring closure (ring of 4) |
| C=C=C/C(C=C)=C(\C)S | 4.1 | 52.3 | [1,5] hydrogen shift |
| C#C/C=C(\CC)C(C)=S | 0.9 | 52.5 | [1,5] hydrogen shift |

* * *

Reactions of CNC(F)(Cl)CF

| product | reaction energy (kcal/mol) | barrier (kcal/mol) | kind |
|---|---|---|---|
| C/N=C(\F)CF.Cl | 12.7 | 24.2 | loss of hydrogen chloride |
| CN/C(F)=C\F.Cl | 25.1 | 33.9 | loss of hydrogen chloride |
| C/N=C(\Cl)CF.F | 10.5 | 42.0 | loss of hydrogen fluoride |
| CNC(F)(F)CCl | -9.6 | 42.5 |  |
| CN/C(Cl)=C\F.F | 20.7 | 47.5 | loss of hydrogen fluoride |
| C/N=C(/Cl)CF.F | 16.4 | 52.9 | loss of hydrogen fluoride |

* * *

Reactions of BC.COC(=O)/C=C\C#N

| product | reaction energy (kcal/mol) | barrier (kcal/mol) | kind |
|---|---|---|---|
| C/[O+]=C1/CC(C#N)[BH-](C)O1 | -50.4 | 0.4 |  |
| CBC(CC#N)C(=O)OC | -37.7 | 0.7 | addition |
| CB/N=C\C=C/C(=O)OC | -43.0 | 8.1 | addition |
| B[C@@H](C(=O)OC)[C@H](C)C#N | -25.3 | 18.0 |  |